Calculated reaction energies (electronic energies, gas phase; products apart; closed-shell steps only; from a machine-learned potential, ±3 kJ/mol)

{
 "reactant": "C=C1CCC(C#CCl)O1",
 "reactions_kj_mol": [
  {
   "product": "O=C1CCC=C=C(Cl)C1",
   "reaction_energy": -67,
   "type": "[3,3] sigmatropic shift"
  },
  {
   "product": "C#CCCC(O)C#CCl",
   "reaction_energy": 109
  }
 ]
}
{
 "reactant": "CC(S)C1(C#N)COC1",
 "reactions_kj_mol": [
  {
   "product": "CC=S.N=C=C1COC1",
   "reaction_energy": 229
  },
  {
   "product": "C=C(C#N)C(C)S.C=O",
   "reaction_energy": 38,
   "type": "retro-[2+2] cycloaddition"
  },
  {
   "product": "CC1SN[C]C12COC2",
   "reaction_energy": 178
  },
  {
   "product": "CC1SC(=N)C12COC2",
   "reaction_energy": 31
  },
  {
   "product": "C=CS.N=C=C1COC1",
   "reaction_energy": 241
  },
  {
   "product": "CC=S.N#CC1COC1",
   "reaction_energy": 106
  },
  {
   "product": "C.N#CC1(C=S)COC1",
   "reaction_energy": 105,
   "type": "loss of methane"
  }
 ]
}